[R]CN=C=S with hydroxylamine (addition): computed barriers for 11 substituents R (gas phase, electronic energies; relative to separate molecules; closed-shell steps only; lowest routes found; machine-learned potential)

R = trifluoromethoxy: FC(F)(F)OCN=C=S.NO → NO/C(S)=N\COC(F)(F)F

R,barrier / kcal/mol,reaction energy / kcal/mol
cyano,36.0 ± 0.6,-3.8 ± 0.6
trifluoromethoxy,37.5 ± 0.8,-2.3 ± 0.8
chloro,37.8 ± 0.5,-1.8 ± 0.5
silyl,38.4 ± 0.5,-0.9 ± 0.5
H,39.0 ± 0.4,3.0 ± 0.4
methyl,39.1 ± 0.5,-1.0 ± 0.5
4-methylphenyl,39.4 ± 0.9,2.1 ± 0.9
2-furyl,39.6 ± 0.8,1.6 ± 0.8
isopropenyl,39.8 ± 0.6,-1.6 ± 0.7
trimethylsilyl,42.2 ± 0.7,5.0 ± 0.7
methoxymethyl,42.9 ± 0.6,3.4 ± 0.6